Calculated start, saddle point and product (gas phase, electronic energies; from a machine-learned potential, ±0.03 eV)

CCC(N=O)C1CC1 → CC/C=C\CCN=O

Reactant (Å):
C -1.07 -2.08 0.99
C -0.14 -0.91 0.67
C -0.78 0.10 -0.26
N -1.09 -0.43 -1.63
O -0.47 -1.42 -1.93
C 0.04 1.35 -0.56
C 1.16 1.82 0.32
C 1.46 1.23 -1.03
H -0.61 -2.75 1.71
H -2.01 -1.72 1.43
H -1.31 -2.65 0.10
H 0.79 -1.28 0.25
H 0.10 -0.39 1.60
H -1.75 0.42 0.13
H -0.54 2.13 -1.04
H 1.41 1.23 1.19
H 1.27 2.89 0.45
H 1.90 0.24 -1.05
H 1.79 1.89 -1.82

Transition state (Å), 1.92 eV above it:
C -1.44 -1.88 1.18
C -0.44 -0.73 1.14
C -0.82 0.30 0.12
N -0.15 -0.55 -1.58
O 0.50 -1.50 -1.35
C -0.03 1.39 -0.22
C 1.46 1.48 -0.17
C 1.42 1.12 -1.62
H -1.18 -2.61 1.94
H -2.44 -1.51 1.40
H -1.47 -2.39 0.22
H 0.55 -1.13 0.93
H -0.38 -0.26 2.13
H -1.87 0.39 -0.10
H -0.51 2.21 -0.74
H 1.92 0.72 0.45
H 1.85 2.47 0.08
H 1.94 0.25 -1.97
H 1.26 1.92 -2.33

Product (Å), at -0.24 eV:
C -1.52 -1.61 1.04
C -0.66 -0.44 1.53
C -0.96 0.81 0.77
N 0.76 -0.90 -1.75
O 1.52 -1.79 -2.05
C -0.16 1.46 -0.08
C 1.25 1.09 -0.43
C 1.37 0.44 -1.81
H -1.32 -2.51 1.62
H -2.58 -1.37 1.15
H -1.32 -1.81 -0.01
H 0.40 -0.71 1.44
H -0.84 -0.28 2.60
H -1.97 1.20 0.91
H -0.56 2.32 -0.59
H 1.69 0.43 0.31
H 1.86 2.00 -0.45
H 2.40 0.35 -2.14
H 0.78 1.00 -2.54

Changing bonds at start, saddle and product (Å; atoms numbered as listed): C3-N4 1.51, 2.01, 3.50; C6-C8 1.50, 2.03, 2.53; N4-C8 3.10, 2.30, 1.48